Computed reactions and their energies (gas phase, no zero-point energy; from a machine-learned potential, ±0.9 kcal/mol)

C=CC(C=C)(c1ccc(F)c[cH:2]1)[O-:1]>>C=CC(C=C)(c1ccc(F)c[c-:2]1)[OH:1]
broken C2–H3; formed O1–H3
energy change 15.9 kcal/mol

C=CC(C=[CH2:1])(c1ccc(F)cc1)[O-:2]>>C=CC(C=[CH-:1])(c1ccc(F)cc1)[OH:2]
broken C1–H3; formed O2–H3
energy change 21.4 kcal/mol

C=CC(c1ccc(F)cc1)([CH:1]=C)[O-:2]>>C=CC(c1ccc(F)cc1)([C-:1]=C)[OH:2]
broken C1–H3; formed O2–H3
energy change 23.7 kcal/mol

C=CC(C=C)(c1ccc(F)[cH:2]c1)[O-:1]>>C=CC(C=C)(c1ccc(F)[c-:2]c1)[OH:1]
broken C2–H3; formed O1–H3
energy change 24.6 kcal/mol